Calculated reactions (electronic energies, gas phase)

From CC1(OC(=O)Br)OCC(=O)O1
  CC(=O)OCC(=O)OC(=O)Br   barrier 25.4 ± 0.8 kcal/mol
  C=C1OCC(=O)O1.O=C(O)Br   barrier 30.3 ± 0.8 kcal/mol
  CC(=O)OC(=O)COC(=O)Br   barrier 54.9 ± 0.8 kcal/mol
  C=C(OCC(=O)O)OC(=O)Br   barrier 65.1 ± 0.8 kcal/mol

---

From CNC1=C(C)SCN1
  C=[NH+]/C(NC)=C(/C)[S-]   barrier 45.1 ± 0.6 kcal/mol
  CNC1=C(C)[SH+]C[N-]1   barrier 56.9 ± 0.6 kcal/mol
  C[NH2+]C1=C(C)SC[N-]1   barrier 58.3 ± 0.6 kcal/mol
  C/N=C1\NCSC1C   barrier 58.9 ± 0.6 kcal/mol
  CN[C-]1[NH+]=CSC1C   barrier 61.4 ± 0.6 kcal/mol
  CNC1=NCSC1C   barrier 76.2 ± 0.6 kcal/mol

---

From CN/C(O)=C1\SC1C
  C/C=C([S-])\C(O)=[NH+]\C   barrier 16.7 ± 0.6 kcal/mol
  C/C=C([S-])\C(O)=[NH+]/C   barrier 19.6 ± 2.1 kcal/mol
  C[NH2+]/C([O-])=C1\SC1C   barrier 35.4 ± 0.6 kcal/mol
  C.CNC(=O)C1=CS1   barrier 72.6 ± 0.6 kcal/mol

---

From CCC1=N[C@@H](Cl)C[C@H]1N=S
  CC=C=NC(Cl)C/C=N/S   barrier 40.0 ± 2.1 kcal/mol
  CCC1=NC(Cl)C/C1=N/S   barrier 47.3 ± 2.1 kcal/mol
  C/C=C1\N=CCC1N=S.Cl   barrier 53.3 ± 2.1 kcal/mol